Reactions found by calculation (gas phase, no zero-point energy; closed-shell steps only)

CCC1(C)C[NH:1][O:2][CH2:3]O1>>CCC(C)(C[NH2:1])O[CH:3]=[O:2]
broken N1–O2, C3–H4; formed N1–H4
barrier 57.4 ± 2.1 kcal/mol; ΔE = -45.5 ± 0.6 kcal/mol

CCC1(C)C[NH:1][O:2][CH2:3]O1>>CCC1(C)C[NH+:1]([O-:2])[CH2:3]O1
broken O2–C3; formed N1–C3
barrier 63.4 ± 2.1 kcal/mol; ΔE = 17.6 ± 0.6 kcal/mol

CC[C:1]1([CH3:2])CNOC[O:3]1>>CC[C:1](CNOC[OH:3])=[CH2:2]
broken C1–O3, C2–H4; formed O3–H4
barrier 68.3 ± 0.6 kcal/mol; ΔE = 12.9 ± 0.6 kcal/mol

CC[C:1]1(C)[CH2:2]NOC[O:3]1>>CC/[C:1](C)=[CH:2]\NOC[OH:3]
broken C1–O3, C2–H4; formed O3–H4
barrier 82.2 ± 0.6 kcal/mol; ΔE = 9.8 ± 0.6 kcal/mol

CC[C:1]1(C)[CH2:2]NOC[O:3]1>>CC/[C:1](C)=[CH:2]/NOC[OH:3]
broken C1–O3, C2–H4; formed O3–H4
barrier 83.8 ± 0.6 kcal/mol; ΔE = 9.9 ± 0.7 kcal/mol

CC(C)(C)/C(=C(\F)[CH3:1])[NH2:2]>>CC(C)(C)[C-](C(F)=[CH2:1])[NH3+:2]
broken C1–H3; formed N2–H3
barrier 56.1 ± 0.6 kcal/mol; ΔE = 53.6 ± 0.6 kcal/mol

CC(C)(C)/C(=[C:1](/C)F)[NH2:2]>>CC(C)(C)C([CH:1](C)F)=[NH:2]
broken N2–H3; formed C1–H3
barrier 59.8 ± 0.6 kcal/mol; ΔE = -6.6 ± 0.6 kcal/mol

CC(C)(C)/[C:2](=[C:1](/C)F)[NH2:3]>>CC(C)(C)[C@H:2]1[C@@:1](C)(F)[NH:3]1
broken N3–H4; formed C1–N3, C2–H4
barrier 75.2 ± 0.6 kcal/mol; ΔE = 6.1 ± 0.6 kcal/mol

CC(C)(C)/C(N)=[C:2](/[CH3:1])[F:3]>>CC(C)(C)/C(N)=[CH:2]\[CH2:1][F:3]
broken C1–H4, C2–F3; formed C1–F3, C2–H4
barrier 101.0 ± 0.7 kcal/mol; ΔE = 2.3 ± 0.6 kcal/mol

CC1C[C:2](=[CH2:1])[PH:3]C1>>C[C@H]1C[C@H:2]2[CH2:1][P:3]2C1
broken P3–H4; formed C1–P3, C2–H4
barrier 51.3 ± 2.1 kcal/mol; ΔE = -2.3 ± 0.5 kcal/mol

CC1C[C:2](=[CH2:1])[PH:3]C1>>C[C@H]1C[C@@H:2]2[CH2:1][P:3]2C1
broken P3–H4; formed C1–P3, C2–H4
barrier 52.5 ± 2.1 kcal/mol; ΔE = -2.0 ± 0.5 kcal/mol

C1PC(=[CH2:1])[CH2:2][CH:3]1[CH3:4]>>C(PC([CH3:1])=[CH2:2])[CH:3]=[CH2:4]
broken C2–C3, C4–H5; formed C1–H5
barrier 64.5 ± 0.5 kcal/mol; ΔE = 20.3 ± 0.5 kcal/mol

C[CH:3]1[CH2:2]C(=[CH2:1])P[CH2:4]1>>C/[CH:3]=[CH:4]/PC([CH3:1])=[CH2:2]
broken C2–C3, C4–H5; formed C1–H5
barrier 83.7 ± 2.1 kcal/mol; ΔE = 17.4 ± 0.5 kcal/mol